Computed reactions, easiest found (gas phase, electronic energies; reactants and products apart; closed-shell steps only; from a machine-learned potential)

From O=[N+]([O-])CCOO

| product | barrier (kJ/mol) | reaction energy (kJ/mol) |
|---|---|---|
| C=COO.O=NO | 224 ± 2 | 67 ± 2 |
| [O-]/[N+](O)=C/COO | 277 ± 2 | 61 ± 2 |
| O=NOCCOO | 278 ± 2 | 9 ± 2 |

From N#CSCN.O[C@@H](P)[C@@H]1CN1

| product | barrier (kJ/mol) | reaction energy (kJ/mol) |
|---|---|---|
| N=C(SCN)N1C[C@H]1[C@@H](O)P | 254 ± 3 | -55 ± 3 |
| NCS/C=N/P[C@H](O)[C@@H]1CN1 | 315 ± 9 | -61 ± 3 |

From CC(=S)/C=C(\Br)C(C)C

| product | barrier (kJ/mol) | reaction energy (kJ/mol) |
|---|---|---|
| CC(S)=C=C(Br)C(C)C | 233 ± 3 | 60 ± 3 |
| C=C(S)/C=C(\Br)C(C)C | 246 ± 3 | 20 ± 3 |
| CC(C)=C(Br)/C=C(\C)S | 271 ± 3 | 2 ± 3 |
| Br.CC(=S)C=C=C(C)C | 282 ± 3 | 117 ± 3 |
| C=C1CC(Br)(C(C)C)S1 | 324 ± 3 | 1 ± 3 |